Calculated relative energies of isomers, kcal/mol (electronic energies, gas phase; best shapes found)

| isomer | energy |
|---|---|
| CCC(=S)CO | 0.0 |
| CC/C(S)=C\O | 2.3 ± 0.4 |
| C/C=C(/S)CO | 5.7 ± 0.4 |
| CCC1(S)CO1 | 15.7 ± 0.4 |

---

| isomer | energy |
|---|---|
| N[Si@@H]1C[C@@]2(Cl)CO[C@]23C[C@H]13 | 0.0 |
| N[Si@@H]1C[C@@](Cl)(CO)C2=C1C2 | 20.3 ± 0.7 |
| CC(Cl)(CO)C1=C([SiH]=N)C1 | 43.1 ± 0.7 |

---

| isomer | energy |
|---|---|
| CC(N)=S | 0.0 |
| CC(=N)S | 10.1 ± 0.3 |
| C=C(N)S | 16.8 ± 0.3 |
| C=C([NH3+])[S-] | 38.3 ± 0.3 |

---

| isomer | energy |
|---|---|
| COC(=O)C(=S)CC(C)=O | 0.0 |
| COC(=O)/C(S)=C\C(C)=O | 0.7 ± 0.7 |
| COC(=O)C(=S)/C=C(\C)O | 4.7 ± 0.7 |
| COC1(O)OC(C)=CC1=S | 4.9 ± 0.7 |
| C=C1CC(=S)C(O)(OC)O1 | 18.1 ± 0.7 |
| COC(=O)C1(S)C=C(C)O1 | 27.1 ± 0.7 |

---

| isomer | energy |
|---|---|
| C=C(Cl)C(N)CCl | 0.0 |
| N[C@@H]1C[C@]1(Cl)CCl | 7.8 ± 0.5 |
| C[C@@]1(Cl)N[C@@H]1CCl | 9.4 ± 0.5 |
| C[C@@]1(Cl)N[C@H]1CCl | 11.7 ± 0.5 |

---

| isomer | energy |
|---|---|
| C[C@@]1(Cl)CC[C@@H](N)S1 | 0.0 |
| CCC(C)(Cl)SC=N | 16.3 ± 0.6 |
| CC(S)(Cl)CCC=N | 17.0 ± 0.6 |
| CC(S)(Cl)C/C=C/N | 17.9 ± 0.6 |
| C=C(Cl)CCC(N)S | 20.8 ± 0.6 |